Isomers, calculated energies in kcal/mol (gas phase, no zero-point energy; best shapes found; ±0.6 kcal/mol)

C=C(ON)C(Cl)C=O  0.0
NOC1=C(Cl)COC1  3.6
NO[C@H]1[C@H]2OC[C@@]12Cl  35.4